C/N=C\Cl with 6 partners: lowest computed barriers found (gas phase, electronic energies; reactants and products apart; closed-shell steps only; machine-learned potential, ±0.018 eV)

barrier and reaction energy in eV
hydrogen bromide → CNC(Cl)Br   0.33   -0.49
hydrazine → C/N=C\NN.Cl   0.88   -0.10
hydrogen sulfide → CNC(S)Cl   1.31   -0.60
hydroxyborane → BO/C=N\C.Cl   1.36   0.15
pyrrole → CN1[C@@H]2C=C[C@@H](N2)[C@H]1Cl   1.47   0.29
trimethylamine → C/N=C\CN(C)C.Cl   2.62   -0.01